Computed reactions and their energies (gas phase, electronic energies; products apart; ±0.4 kcal/mol)

# C[C@@H]1N=N[C@H]1Cl
* C/C=N/N=C/Cl, ΔE = -13.2 kcal/mol
* CC1=NN=C1.Cl, ΔE = +37.1 kcal/mol
* CC1C=NN1Cl, ΔE = +22.9 kcal/mol